Calculated barriers (gas phase, electronic energies; relative to separate molecules; closed-shell steps only; from a machine-learned potential)

C=C[C:1]1=[CH:2]C1O.C[CH2:3]OCl → C=C[C@@:1]1([C@H:3](C)OCl)[C@@H](O)[CH2:2]1 (addition): broken C3–H4; formed C1–C3, C2–H4; barrier 2.10 ± 0.09 eV

F[CH:3](C=[CH2:4])[S:2]C#[CH:1] → F/[CH:3]=C\[CH2:4][CH:1]=C=[S:2] ([3,3] sigmatropic shift): broken S2–C3; formed C1–C4; barrier 0.92 ± 0.02 eV

F[CH:3](C=[CH2:4])[S:2]C#[CH:1] → F/[CH:3]=C/[CH2:4][CH:1]=C=[S:2] ([3,3] sigmatropic shift): broken S2–C3; formed C1–C4; barrier 0.94 ± 0.02 eV

C#C[S:1][CH:2](F)C=[CH2:3] → C#C[S:1][CH2:3]/C=[CH:2]/F ([1,3] shift of a group): broken S1–C2; formed S1–C3; barrier 2.18 ± 0.09 eV

F[CH:3]([S:2]C#[CH:1])[CH:4]=[CH2:5] → F[C@H:3]1[C@@H:4]([CH:1]=C=[S:2])[CH2:5]1 (rearrangement): broken S2–C3; formed C1–C4, C3–C5; barrier 2.31 ± 0.02 eV

C=[CH:4][CH:3](F)[S:2]C#[CH:1] → C(=[CH2:1])=[S:2].C=[C:4]=[CH:3]F (fragmentation): broken S2–C3, C4–H5; formed C1–H5; barrier 2.45 ± 0.02 eV

CC1(C)[CH2:1][B:2]1S.NSC1C[CH2:3]1 → CC(C)([CH3:1])[B:2](S)[C@@H:3]1C[C@@H]1SN (two become one): broken C1–B2, C3–H4; formed C1–H4, B2–C3; barrier 1.09 ± 0.03 eV

N#C[C:1](F)([Br:2])[CH:3]=[S:4] → N#C[C@@:1]1(F)[C@H:3]([Br:2])[S:4]1 (rearrangement): broken C1–Br2; formed C1–S4, Br2–C3; barrier 1.89 ± 0.09 eV

N#C[C:1](Br)([F:2])[CH:3]=[S:4] → N#C[C@:1]1(Br)[C@H:3]([F:2])[S:4]1 (rearrangement): broken C1–F2; formed C1–S4, F2–C3; barrier 2.56 ± 0.09 eV

N#[C:1][C:2](F)(Br)C=[S:3] → N#[C:1][S:3]/C=[C:2](/F)Br ([1,3] shift of a group): broken C1–C2; formed C1–S3; barrier 2.75 ± 0.09 eV

F[C:2](Br)(C#[N:1])[CH:3]=S → F[C:2](Br)=C=[N:1][CH:3]=S ([1,3] shift of a group): broken C2–C3; formed N1–C3; barrier 3.22 ± 0.02 eV

N#C[C:1](Br)([F:2])[CH:3]=S → N#C[C:1](Br)=[C:3]=S.[FH:2] (loss of hydrogen fluoride): broken C1–F2, C3–H4; formed F2–H4; barrier 3.31 ± 0.02 eV

CC(CO[C:1](C)=[O:2])[NH2:3] → C[C@@H]1CO[C@:1](C)([OH:2])[NH:3]1 (rearrangement): broken N3–H4; formed C1–N3, O2–H4; barrier 1.91 ± 0.03 eV

CC(C[O:2][C:1](C)=O)[NH2:3] → CC(C[OH:2])[NH:3][C:1](C)=O (rearrangement): broken C1–O2, N3–H4; formed C1–N3, O2–H4; barrier 2.37 ± 0.02 eV

CC(=[O:1])[O:2][CH2:3][CH:4](C)N → CC([OH:1])=[O:2].C[C:4](N)=[CH2:3] (loss of acetic acid): broken O2–C3, C4–H5; formed O1–H5; barrier 2.44 ± 0.02 eV

CC(N)C[O:3][C:2](=O)[CH3:1] → CC(N)C[OH:3].O=[C:2]=[CH2:1] (loss of ketene): broken C1–H4, C2–O3; formed O3–H4; barrier 3.37 ± 0.02 eV

CC(=O)OC[CH:1]([CH3:2])[NH2:3] → CC(=O)OC[CH:1]=[NH:3].[CH4:2] (loss of methane): broken C1–C2, N3–H4; formed C2–H4; barrier 3.68 ± 0.09 eV

CC(C)[S:1][C:2](C)(C)[OH:3] → CC(C)[SH:1].C[C:2](C)=[O:3] (loss of acetone): broken S1–C2, O3–H4; formed S1–H4; barrier 1.99 ± 0.02 eV

CC(C)[S:1][C:2](C)(O)[CH3:3] → CC(C)[SH:1].C[C:2](O)=[CH2:3] (fragmentation): broken S1–C2, C3–H4; formed S1–H4; barrier 2.62 ± 0.03 eV

CC(C)S[C:1](C)([CH3:2])[OH:3] → CC(C)S[C:1](C)=[CH2:2].[OH2:3] (loss of water): broken C1–O3, C2–H4; formed O3–H4; barrier 2.96 ± 0.02 eV

CC(C)(O)[S:3][CH:1](C)[CH3:2] → CC(C)(O)[SH:3].C[CH:1]=[CH2:2] (loss of propene): broken C1–S3, C2–H4; formed S3–H4; barrier 3.09 ± 0.02 eV

CC(C)S[C:1](C)([CH3:2])[OH:3] → CC(C)S[C:1](C)=[O:3].[CH4:2] (loss of methane): broken C1–C2, O3–H4; formed C2–H4; barrier 3.75 ± 0.02 eV

CC(C)(O)[S:3][CH:1](C)[CH3:2] → CC(C)(O)[S:3][CH2:2][CH2:1]C (rearrangement): broken C1–S3, C2–H4; formed C1–H4, C2–S3; barrier 4.10 ± 0.02 eV

C[C:1]1([CH3:2])CO[C:3]1(Br)C(Cl)=[O:4] → C[C:1](CO/[C:3](Br)=C(/Cl)[OH:4])=[CH2:2] (rearrangement): broken C1–C3, C2–H5; formed O4–H5; barrier 2.35 ± 0.03 eV

C[C:1]1(C)[CH2:2][O:3][C:4]1(Br)C(=O)Cl → C[C:1](C)=[CH2:2].O=C(Cl)[C:4](Br)=[O:3] (retro-[2+2] cycloaddition): broken C1–C4, C2–O3; barrier 2.76 ± 0.03 eV

CC1(C)[CH2:1][O:2][C:3]1(C(=O)Cl)[Br:4] → CC(C)([CH2:1][Br:4])[C:3](C(=O)Cl)=[O:2] (rearrangement): broken C1–O2, C3–Br4; formed C1–Br4; barrier 2.79 ± 0.03 eV

C[C:1]1(C)[CH2:2][O:3][C:4]1(Br)C(=O)Cl → C[C:1](C)=[C:4](Br)C(=O)Cl.[CH2:2]=[O:3] (retro-[2+2] cycloaddition): broken C1–C2, O3–C4; barrier 2.82 ± 0.09 eV

CC1(C)C[O:1][C:2]1(Br)[C:3](=O)[Cl:4] → CC1(C)C[O:1][C:3](=O)[C:2]1(Br)[Cl:4] (rearrangement): broken O1–C2, C3–Cl4; formed O1–C3, C2–Cl4; barrier 2.88 ± 0.03 eV

C[C:1]1([CH3:2])CO[C:3]1(Br)C(Cl)=[O:4] → C[C:1](CO/[C:3](Br)=C(\Cl)[OH:4])=[CH2:2] (rearrangement): broken C1–C3, C2–H5; formed O4–H5; barrier 2.94 ± 0.03 eV

FC(F)(F)O[CH:2]1C[O+:1]1[B-:3](F)(F)[F:4] → FC(F)(F)O[CH:2](C[O:1][B:3](F)F)[F:4] (rearrangement): broken O1–C2, B3–F4; formed C2–F4; barrier 1.37 ± 0.04 eV

FC(F)(F)OC1[CH2:1][O+:2]1[B-:3](F)(F)[F:4] → FC(F)(F)OC([CH2:1][F:4])[O:2][B:3](F)F (rearrangement): broken C1–O2, B3–F4; formed C1–F4; barrier 1.75 ± 0.04 eV

F[B-](F)(F)[O+:2]1[CH2:1][CH:3]1[O:4][C:5](F)(F)[F:6] → F[B-](F)(F)/[O+:2]=[CH:3]/[CH2:1][F:6].F[C:5](F)=[O:4] (fragmentation): broken C1–O2, C3–O4, C5–F6; formed C1–F6; barrier 2.52 ± 0.04 eV

F[B-](F)(F)[O+]1C[CH:1]1[O:2][C:3](F)(F)[F:4] → F[B-](F)(F)[O+]1C[CH:1]1[F:4].F[C:3](F)=[O:2] (fragmentation): broken C1–O2, C3–F4; formed C1–F4; barrier 3.18 ± 0.04 eV

N[C@@H]1CC[CH2:1][C@@H:2]([OH:3])C1 → NC1CC[CH:1]=[CH:2]C1.[OH2:3] (loss of water): broken C1–H4, C2–O3; formed O3–H4; barrier 3.21 ± 0.02 eV

N[C@@H]1CCC[C@@H:1]([OH:2])[CH2:3]1 → NC(CCC[CH:1]=[O:2])[CH3:3] (rearrangement): broken C1–C3, O2–H4; formed C3–H4; barrier 3.94 ± 0.03 eV

N[C@@H]1CC[CH2:1][C@@H:2]([OH:3])C1 → NC(CC[CH3:1])C[CH:2]=[O:3] (rearrangement): broken C1–C2, O3–H4; formed C1–H4; barrier 3.97 ± 0.02 eV

O[C@@H]1CCC[C@@H:2]([NH2:1])[CH2:3]1 → OC(CCC[CH:2]=[NH:1])[CH3:3] (rearrangement): broken N1–H4, C2–C3; formed C3–H4; barrier 4.48 ± 0.02 eV

O[C@@H]1CC[CH2:3][C@@H:2]([NH2:1])C1 → OC(CC[CH3:3])C[CH:2]=[NH:1] (rearrangement): broken N1–H4, C2–C3; formed C3–H4; barrier 4.49 ± 0.02 eV

O[C@@H]1CC[CH2:3][C@@H:2]([NH2:1])C1 → O[C@@H]1CC[C@@H:3]([NH2:1])[CH2:2]C1 (rearrangement): broken N1–C2, C3–H4; formed N1–C3, C2–H4; barrier 4.97 ± 0.02 eV

COC(C)(C)[C@:1]12C[C@H:2]1[O:3][N:4]=N2 → COC(C)(C)[C:1](C[CH:2]=[O:3])=[N+]=[N-:4] (rearrangement): broken C1–C2, O3–N4; barrier 0.43 ± 0.03 eV

COC(C)(C)[C@:1]12[CH2:2][C@H:3]1[O:4][N:5]=[N:6]2 → COC(C)(C)[C:1](=[CH2:2])[CH:3]=[O:4].[N:5]#[N:6] (loss of nitrogen): broken C1–N6, C2–C3, O4–N5; barrier 0.84 ± 0.03 eV

COC(C)(C)[C@@:1]12N=N[O:4][C@@H:3]1[CH2:2]2 → COC(C)(C)/[C:1](=N/N=[O:4])[CH:3]=[CH2:2] (rearrangement): broken C1–C2, C3–O4; barrier 2.51 ± 0.03 eV

C[CH:1]1C=[C:2]1[C:3]1=C[S:4]1 → C/[CH:1]=C/[C:2]#[C:3]C=[S:4] (rearrangement): broken C1–C2, C3–S4; barrier 0.48 ± 0.02 eV

C1=[C:3](C2=[CH:4]S2)[CH:2]1[CH3:1] → C([CH:2]=[CH2:1])=[C:3]=C1S[CH2:4]1 (rearrangement): broken C1–H5, C2–C3; formed C4–H5; barrier 1.37 ± 0.03 eV

CC1C([C:2]2=C[S:3]2)=[CH:1]1 → CC1C2=[C:1]1[C:2]2=C[SH:3] (rearrangement): broken C1–H4, C2–S3; formed C1–C2, S3–H4; barrier 2.10 ± 0.02 eV

CC(=O)[N:1]=[N+]=[N-:2].[CH:3]#[N:4] → CC(=O)[n:1]1n[n:2][n:4][cH:3]1 ([3+2] cycloaddition): formed N1–C3, N2–N4; barrier 1.23 ± 0.02 eV

[CH:3]#[N:4].[N-]=[N+]=NC([CH3:1])=[O:2] → [N-]=[N+]=NC(=[CH2:1])[O:2][CH:3]=[NH:4] (addition): broken C1–H5; formed O2–C3, H5–N4; barrier 1.90 ± 0.02 eV

C[C:1](=O)[N:2]=[N+]=[N-].[CH:3]#[N:4] → C[C:1](=O)/[N:4]=[CH:3]\[N:2]=[N+]=[N-] (two become one): broken C1–N2; formed C1–N4, N2–C3; barrier 2.22 ± 0.03 eV

[CH:3]#[N:4].[N-]=[N+]=NC([CH3:1])=[O:2] → [N-]=[N+]=NC(=[CH2:1])[O:2][N:4]=[CH2:3] (addition): broken C1–H5; formed O2–N4, H5–C3; barrier 3.00 ± 0.02 eV

[CH:2]#[N:3].[N-]=[N+]=NC(=O)[CH3:1] → [N-]=[N+]=NC(=O)[CH2:1][CH:2]=[NH:3] (addition): broken C1–H4; formed C1–C2, H4–N3; barrier 3.89 ± 0.03 eV